Lowest calculated barriers found (gas phase, no zero-point energy; reactants and products apart; machine-learned potential)

From CS.O=CCO

| product | reaction energy (eV) | barrier (eV) | kind |
|---|---|---|---|
| CSC(O)CO | -0.64 ± 0.02 | 1.45 ± 0.02 |  |

From C=CCCO.C=[N+](C)[O-]

| product | reaction energy (eV) | barrier (eV) | kind |
|---|---|---|---|
| C=CCCO.[CH]N(C)O | 1.25 ± 0.03 | 1.02 ± 0.03 |  |
| C=CCCOCN(C)O | -0.61 ± 0.03 | 1.06 ± 0.03 | addition |
| C=NC.OCCC1CO1 | -0.84 ± 0.03 | 2.03 ± 0.09 |  |

From F[C@H]1C[C@@H]2NONN12

| product | reaction energy (eV) | barrier (eV) | kind |
|---|---|---|---|
| N=NC(F)C/C=[NH+]\[O-] | -0.80 ± 0.03 | 0.30 ± 0.03 |  |
| N=NC(F)C/C=[NH+]/[O-] | -0.65 ± 0.03 | 0.63 ± 0.03 |  |
| NN1[C@@H](F)C[C@@H]1N=O | -0.32 ± 0.03 | 2.26 ± 0.10 |  |
| C1=CN2NONC12.F | 1.09 ± 0.03 | 3.07 ± 0.02 | loss of hydrogen fluoride |